Calculated reactions and barriers (electronic energies, gas phase; reactants and products apart; closed-shell steps only; machine-learned potential, ±0.7 kcal/mol)

reactant: Cl/[CH:1]=[CH:2]\C1CN1.O/[CH:3]=C/[NH:4]S
product: O[C@H:3](/C=[N:4]\S)[C@H:2]([C@@H]1CN1)[CH2:1]Cl
bonds: broken N4-H5; formed C1-H5, C2-C3
barrier: 34.5 kcal/mol
reaction energy: -31.8 kcal/mol

reactant: Cl/[CH:1]=[CH:2]\C1CN1.O/[CH:3]=C/[NH:4]S
product: O[C@H:3](/C=[N:4]\S)[C@@H:1](Cl)[CH2:2][C@@H]1CN1
bonds: broken N4-H5; formed C1-C3, C2-H5
barrier: 37.0 kcal/mol
reaction energy: -30.8 kcal/mol

reactant: CC/C(Cl)=C(\F)[CH:1]([OH:2])[O:3]O
product: CC/C(Cl)=C(\F)[CH:1]=[O:2].O[OH:3]
bonds: broken C1-O3, O2-H4; formed O3-H4
barrier: 52.9 kcal/mol
reaction energy: 14.6 kcal/mol

reactant: CC/C(Cl)=[C:1](\F)[CH:2](OO)[OH:3]
product: CC/C(Cl)=[CH:1]\F.OO[CH:2]=[O:3]
bonds: broken C1-C2, O3-H4; formed C1-H4
barrier: 88.8 kcal/mol
reaction energy: 3.3 kcal/mol